Computed reactions and their energies (electronic energies, gas phase; products apart; closed-shell steps only; ±0.5 kcal/mol)

FC/C=C/C(F)F
1. FC(F)[C@@H]1C[C@H]1F; reaction energy 6.1 kcal/mol
2. C=C=CC(F)F.F; reaction energy 22.4 kcal/mol  (loss of hydrogen fluoride)
3. F/C=C/CC(F)F; reaction energy -2.3 kcal/mol  ([1,3] hydrogen shift)
4. F.FC=C=CCF; reaction energy 36.0 kcal/mol  (loss of hydrogen fluoride)
5. F.F/C=C/C=C/F; reaction energy 16.6 kcal/mol  (loss of hydrogen fluoride)
6. F.F/C=C\C=C/F; reaction energy 14.8 kcal/mol  (loss of hydrogen fluoride)
7. C=CC=C(F)F.F; reaction energy 12.2 kcal/mol  (loss of hydrogen fluoride)

NCC(Cl)CC(F)F
1. Cl.N/C=C/CC(F)F; reaction energy 15.1 kcal/mol  (loss of hydrogen chloride)
2. Cl.NC/C=C\C(F)F; reaction energy 24.2 kcal/mol  (loss of hydrogen chloride)
3. Cl.N/C=C\CC(F)F; reaction energy 14.0 kcal/mol  (loss of hydrogen chloride)
4. [NH3+]C[C-](Cl)CC(F)F; reaction energy 61.1 kcal/mol  ([1,3] hydrogen shift)
5. F.NCC(Cl)/C=C/F; reaction energy 23.4 kcal/mol  (loss of hydrogen fluoride)
6. F.NCC(Cl)/C=C\F; reaction energy 22.7 kcal/mol  (loss of hydrogen fluoride)
7. NCCC(Cl)C(F)F; reaction energy 4.3 kcal/mol